Isomers by computed energy, kJ/mol (gas phase, electronic energies; best shapes found; machine-learned potential)

C=C=C=C(CCCO)N=C  0
CC#CC1=CCCON1C  39 ± 3
C=C=C=C1CCCON1C  80 ± 3

CC(=O)N[C@H]1CC[C@@H](C#N)C1  0
CC(=O)N1C(=N)[C@@H]2CC[C@H]1C2  8 ± 3
C=CC(CC=C=N)NC(C)=O  184 ± 3
CC(=O)N1N[C][C@@H]2CC[C@H]1C2  260 ± 3

CC1NCCC(C)(C)O1  0
C/C=N/CCC(C)(C)O  32 ± 3
C=CNCCC(C)(C)O  59 ± 3
C=NC(C)OC(C)(C)C  79 ± 3
C=COC(C)(C)CCN  96 ± 3
CC1[NH2+]C[CH-]C(C)(C)O1  326 ± 3

OC1=C(S)[C@H](Br)N[C@@H]1O  0
NC(Br)/C(S)=C(/O)C=O  23 ± 3
O/C=C(/O)[C@]1(S)N[C@@H]1Br  153 ± 3

FC(F)[C@H]1CC[C@H](Br)C1  0
F[C@H]1CC[C@H](Br)C[C@H]1F  1 ± 3
FC(F)[C@H]1CCC[C@@H]1Br  5 ± 3

CC/C(N)=N\O  0
CCC(=N)NO  26 ± 2
CC/C(N)=[NH+]/[O-]  33 ± 2
CC/C(N)=[NH+]\[O-]  64 ± 2
CCC1(N)NO1  69 ± 2
C/C=C(/N)NO  73 ± 2
CCC(=[NH2+])O[NH-]  151 ± 2

O[C@H]1CC[C@H](OC(F)(F)F)C1  0
CC(CCC=O)OC(F)(F)F  23 ± 3
CCC(CC=O)OC(F)(F)F  24 ± 3

C[C@H]1CC[C@]2(F)CC(=O)[C@H]1C2  0
CC1=CC[C@]2(F)C[C@H](O)[C@H]1C2  31 ± 3
C[C@]12C=C[C@](F)(CC1)C[C@H]2O  42 ± 3
CC1=CCC(F)(CC=O)CC1  52 ± 3
CC1=CCC(F)(/C=C/O)CC1  88 ± 3
C=CC(C)C/C=C(\F)CC=O  170 ± 3

CS/C(=N\O)C1CC1=N  0
CS/C(=N/O)C1C=C1N  32 ± 3
CS/C(=N/O)C1(N)C=C1  59 ± 3
CS[C@]1(N=O)[C@H]2C[C@]21N  106 ± 3

C=C(Cl)OC  0
[CH2-]/[O+]=C(\C)Cl  198 ± 1
CO[C]CCl  216 ± 1